Calculated barriers (gas phase, electronic energies; relative to separate molecules; closed-shell steps only)

C/C(S)=C/CCN
- CC(=S)CCCN: activation energy 50.9 ± 0.5 kcal/mol
- C=CC(C)S.C=N: activation energy 53.4 ± 0.5 kcal/mol
- C=CC(C)=S.CN: activation energy 63.1 ± 0.5 kcal/mol  (loss of methylamine)
- C=C/C=C(/C)S.N: activation energy 67.5 ± 0.5 kcal/mol  (loss of ammonia)
- C[C@@H](S)[C@@H]1C[C@H]1N: activation energy 71.7 ± 0.5 kcal/mol
- C[C@@H](S)[C@@H]1CCN1: activation energy 97.6 ± 0.5 kcal/mol
- C/C=C(/C)S.C=N: activation energy 102.0 ± 0.5 kcal/mol
C=C(N=O)C(C)(Br)SC
- CSC(C)(Br)C1=NOC1: activation energy 33.0 ± 0.6 kcal/mol  (ring closure (ring of 4))
- C/C(Br)=C(/C)N=O.C=S: activation energy 34.9 ± 0.6 kcal/mol
- C=[S+]C(C)(Br)/C(C)=N\[O-]: activation energy 38.8 ± 2.1 kcal/mol  ([1,5] hydrogen shift)
- C=C1N(O)[S+]([CH2-])C1(C)Br: activation energy 40.6 ± 0.7 kcal/mol
C=CC/C(=C/N)CC
- CC[C@@]1(C=N)C[C@H]1C: activation energy 63.4 ± 0.6 kcal/mol
- C=C/C=C(\CC)CN: activation energy 74.8 ± 0.6 kcal/mol  ([1,3] hydrogen shift)
- C=CCC(C=N)CC: activation energy 75.2 ± 0.6 kcal/mol
- C=CC.CCC#CN: activation energy 75.5 ± 0.6 kcal/mol  (loss of propene)
- C#C.C=C(CC)CN: activation energy 76.6 ± 0.6 kcal/mol  (loss of acetylene)
- C/C=C/C(=C/N)CC: activation energy 79.3 ± 0.6 kcal/mol  ([1,3] hydrogen shift)
C=C1C(=N)CC1O
- C=C(N)C(=C)C=O: activation energy 44.5 ± 0.5 kcal/mol
- C=C=C(N)CC=O: activation energy 56.0 ± 0.5 kcal/mol
- C=C1C=CC1=N.O: activation energy 64.5 ± 0.5 kcal/mol  (loss of water)
- C[C@@]12O[C@@H]1CC2=N: activation energy 72.4 ± 0.5 kcal/mol
- C=C(C=O)C(C)=N: activation energy 79.1 ± 0.5 kcal/mol
- C=C(C#N)C(C)O: activation energy 83.0 ± 0.6 kcal/mol
BrC1N=NCN1.CC1(F)NC1=N
- BrC1N=[NH+]CN1.CC1(F)N=C1[NH-]: activation energy 27.1 ± 0.8 kcal/mol  (hydrogen transfer between molecules)
- C[C@@]1(F)N[C@H]1NN1CNC(Br)=N1: activation energy 45.8 ± 0.9 kcal/mol  (addition)
C#CC(=C)C=O.CC(=O)F
- CC1(F)C=C=C(C=O)CO1: activation energy 37.0 ± 0.7 kcal/mol  ([4+2] cycloaddition)
- CC1(F)CC(C=O)=C=CO1: activation energy 44.9 ± 0.7 kcal/mol  ([4+2] cycloaddition)
- C=C(C=O)/C=C/OC(=C)F: activation energy 47.5 ± 0.7 kcal/mol  (addition)
- C#CC(=C=O)CC(C)(O)F: activation energy 52.1 ± 0.7 kcal/mol  (addition)
CC(O)(Br)C/C=C/O
- Br.CC(=O)C/C=C/O: activation energy 28.4 ± 0.6 kcal/mol  (loss of hydrogen bromide)
- C=CCO.CC(=O)Br: activation energy 52.3 ± 0.6 kcal/mol
- CC(O)(Br)CCC=O: activation energy 63.3 ± 0.6 kcal/mol  ([1,3] hydrogen shift)
- C=C(O)Br.C=CCO: activation energy 73.9 ± 0.6 kcal/mol
C/N=C/C1=CC1.O=N[C@@H]1C[C@H]1Cl
- CN/C=C1/C[C@@H]1[C@@]1(N=O)C[C@H]1Cl: activation energy 38.8 ± 0.9 kcal/mol  (addition)